Addition: 6 computed examples (gas phase, electronic energies; relative to separate molecules; closed-shell steps only; ±0.8 kcal/mol)

barrier, reaction energy in kcal/mol
C#CC(O)PN.C=C(O)C1=CC1 → C=C(CC(=O)C1=CC1)C(O)PN: 25.5, -46.8
CN(C=S)CN.CN[SiH](C)C → CN([CH-][SH+]N(C)[SiH](C)C)CN: 73.0, 55.8
Fc1ccc(Cl)o1.NCC#CSN → NCC#CSNC1(Cl)CC=C(F)O1: 59.5, -15.8
C#CC(=N)Cl.OC1=COCP1 → C#C[C@@](N)(Cl)[C@@H]1OCPC1=O: 14.5, -30.4
COC#CC#N.NC(Br)O[SiH3] → CO/C=C(/C#N)[SiH2]OC(N)Br: 35.4, -56.2
CC1=C(CCl)S1.OCC1=CC1S → C[C@@H]1S[C@@]1(CCl)[C@H]1/C(=C\O)[C@@H]1S: 18.6, -72.2